Easiest reactions found, calculated (electronic energies, gas phase; products apart; from a machine-learned potential, ±0.6 kcal/mol)

# C=CC(Cl)S/C=C/CF
- FCC(C=S)C/C=C/Cl: barrier 31.3 kcal/mol, energy change -3.1 kcal/mol  ([3,3] sigmatropic shift)
- C/C=C/Cl.FCC=C=S: barrier 45.3 kcal/mol, energy change 19.6 kcal/mol
- FC[C@@H]1CC=CS[C@@H]1Cl: barrier 58.2 kcal/mol, energy change -26.7 kcal/mol
- C=C=CCl.FCCC=S: barrier 61.5 kcal/mol, energy change 34.4 kcal/mol
- FCC1CC=C(Cl)SC1: barrier 63.0 kcal/mol, energy change -25.5 kcal/mol